Isomers by computed energy, kcal/mol (electronic energies, gas phase; best shapes found; machine-learned potential, ±0.5 kcal/mol)

CC(=N)C(Cl)(C#N)CN  0.0
C=C(N)C(Cl)(C#N)CN  0.9
N=C1C=C(N)C1(Cl)CN  9.4

CBCC(Cl)N(C)C  0.0
CBC(Cl)CN(C)C  5.4
B[C@@H]([C@@H](C)Cl)N(C)C  20.1
C[BH2-]C(Cl)C=[N+](C)C  25.5

C/C(=N/O)c1ccco1  0.0
C/C(=[NH+]/[O-])c1ccco1  8.2
C/C(N=O)=C1/CC=CO1  26.6
C/C(C=C=CC=O)=N/O  28.6

CC1=C[C@@H]2[C@@H](O)[C@]2(C)O1  0.0
CC(=O)[C@@H](O)[C@H]1C=C1C  19.3
C/C(=C\O)OC1(C)C=C1  44.7

N=C(O)CCO  0.0
OCC/C=N\O  41.5
[O-]/[NH+]=C\CCO  49.1
ONC1CCO1  59.3
OCC[C]NO  78.3

CC(=O)/C(C)=N\O  0.0
C=C(O)/C(C)=N\O  6.9
C=C(NO)C(C)=O  8.3
CC1=NOC1(C)O  12.2
CC(=O)C(C)N=O  15.3